Lowest calculated barriers found (gas phase, no zero-point energy; reactants and products apart; closed-shell steps only)

C=N[C@@]1(C(=C)C)[C@@H]2CC[C@@H]21

| product | barrier (kcal/mol) | reaction energy (kcal/mol) | kind |
|---|---|---|---|
| C=NC(=C(C)C)C1C=CC1 | 41.9 ± 0.7 | -7.0 ± 0.7 |  |
| C#N.CC(C)=C1[C@H]2CC[C@@H]12 | 49.0 ± 0.8 | 7.6 ± 0.7 | loss of hydrogen cyanide |
| C=N[C@@]12[C@H]3[C@@H](C[C@H]1C)C[C@H]32 | 109.2 ± 2.2 | -16.7 ± 0.7 |  |

CN(C)SC#N.OC#CC(F)=S

| product | barrier (kcal/mol) | reaction energy (kcal/mol) | kind |
|---|---|---|---|
| CN(C)SC(=N)C(=C=O)C(F)=S | 9.6 ± 0.8 | -50.7 ± 0.8 | addition |
| CN(C)SC1=NSC(F)=C=C1O | 22.5 ± 0.9 | -18.5 ± 0.8 | [4+2] cycloaddition |

C[C@@H]1OB[Si@]1(C)O

| product | barrier (kcal/mol) | reaction energy (kcal/mol) | kind |
|---|---|---|---|
| CC1=[O+][BH2-][Si]1(C)O | 54.3 ± 0.5 | 23.8 ± 0.5 | hydrogen shift |
| C=C[Si](C)(O)BO | 55.1 ± 0.5 | -11.0 ± 0.5 |  |
| BOC(C)[Si](C)=O | 55.3 ± 0.5 | 12.0 ± 0.5 |  |
| CCOB[Si](C)=O | 59.3 ± 0.5 | 12.4 ± 0.5 |  |

CN1/C(=C\Cl)OCOC1(C)O

| product | barrier (kcal/mol) | reaction energy (kcal/mol) | kind |
|---|---|---|---|
| CN/C(=C\Cl)OCOC(C)=O | 40.0 ± 0.8 | -7.8 ± 0.8 |  |
| C=O.CC(=O)O.CN=C=CCl | 59.3 ± 0.8 | 31.7 ± 0.8 |  |
| C=C(O)OCO/C(CCl)=N/C | 61.8 ± 0.8 | 10.2 ± 0.8 |  |
| C.CN1C(=O)OCO/C1=C/Cl | 78.3 ± 0.8 | -5.4 ± 0.8 | loss of methane |

CCC1(C)CC(Br)=N[SiH2]S1

| product | barrier (kcal/mol) | reaction energy (kcal/mol) | kind |
|---|---|---|---|
| CC/C(C)=C/C(Br)=N\[SiH2]S | 60.0 ± 0.7 | 16.0 ± 0.7 |  |
| C=C(CC)C/C(Br)=N\[SiH2]S | 60.3 ± 0.7 | 17.7 ± 0.7 |  |
| C/C=C(\C)C/C(Br)=N\[SiH2]S | 62.5 ± 0.7 | 17.0 ± 0.7 |  |
| C=C(Br)N[SiH2]SC(=C)CC | 68.7 ± 0.8 | 23.8 ± 0.7 |  |
| CCC(C)C/C(Br)=N\[SiH]=S | 73.7 ± 2.1 | 8.0 ± 0.7 |  |

CNP1NN1

| product | barrier (kcal/mol) | reaction energy (kcal/mol) | kind |
|---|---|---|---|
| CN/P=[NH+]\[NH-] | 36.0 ± 2.0 | 13.1 ± 0.3 | ring opening |
| C/N=P/NN | 48.3 ± 0.4 | -1.8 ± 0.3 |  |
| CNP1[N-][NH2+]1 | 48.6 ± 0.4 | 19.9 ± 0.3 | [1,2] hydrogen shift |
| C=N.N1NP1 | 79.1 ± 0.4 | 43.5 ± 0.4 |  |